Calculated reaction path (gas phase, electronic energies; from a machine-learned potential, ±0.02 eV)

CC1=C(CF)OC1O → C/C(=C\O)C(=O)CF (ring opening)

15
reactant, positions in Å
C -1.671 -0.502 -0.741
C -0.461 -0.257 0.080
C 0.790 0.187 -0.080
C 1.708 0.663 -1.137
F 1.056 0.656 -2.354
O 1.251 0.067 1.226
C -0.091 -0.509 1.526
O -0.743 0.134 2.541
H -1.920 -1.563 -0.775
H -1.509 -0.157 -1.760
H -2.536 0.023 -0.334
H 2.581 0.012 -1.201
H 2.041 1.680 -0.928
H 0.044 -1.546 1.821
H -0.913 1.038 2.260

15
transition state, 0.66 eV above the reactant
C -1.610 -0.125 -0.655
C -0.370 -0.164 0.181
C 0.940 0.187 0.010
C 1.745 0.463 -1.214
F 1.033 0.163 -2.363
O 1.547 0.195 1.163
C -0.239 -0.606 1.547
O -1.070 -0.265 2.513
H -2.056 -1.113 -0.779
H -1.368 0.258 -1.641
H -2.375 0.528 -0.230
H 2.647 -0.147 -1.183
H 2.028 1.514 -1.260
H 0.348 -1.472 1.824
H -1.576 0.506 2.230

15
product, -0.96 eV relative to the reactant
C -1.275 0.429 -0.438
C -0.182 -0.049 0.476
C 1.238 -0.061 0.079
C 1.589 0.092 -1.391
F 0.676 -0.548 -2.212
O 2.159 -0.166 0.869
C -0.439 -0.511 1.713
O -1.655 -0.617 2.275
H -1.754 -0.390 -0.975
H -0.898 1.122 -1.185
H -2.041 0.970 0.124
H 2.572 -0.340 -1.553
H 1.604 1.151 -1.659
H 0.353 -0.849 2.363
H -2.323 -0.310 1.654

Bond lengths, start to saddle to product (Å; atoms in order): O6–C7 1.49, 2.00, 2.75